[1,4] hydrogen shift, calculated barrier and reaction energy (gas phase, electronic energies; closed-shell steps only; ±0.02 eV)

barrier, reaction energy in eV
BC(CC)(CO)OCNC | [BH3-]C(CC)(CO)O/C=[NH+]/C | 0.83 | 0.16
NOCC1=C([C]O)C1 | NOCC1CC1=C=O | 1.70 | -2.80
C=C([O-])c1ccc(C)cc1 | CC(=O)c1[c-]cc(C)cc1 | 1.89 | 1.05
C/C=C/C(=C=S)NC | C/C=C/C([C]S)=N\C | 1.90 | 1.55
CSC=C=C=NCBr | CS/C=C/[C]/N=C\Br | 2.46 | 0.41
C=N/C(Cl)=C/F | C#[N+][C-](Cl)CF | 2.66 | 1.36